[1,3] hydrogen shift, calculated (electronic energies, gas phase; closed-shell steps only; ±0.6 kcal/mol)

(barrier, reaction energy; kcal/mol)
- C=NC(C)(CNC)[SiH2]C → C=[NH+]C(C)(CNC)[SiH-]C: 59.5, 52.2
- C=NC(O)C(=O)Cl → C=N/C(O)=C(\O)Cl: 76.8, 10.4
- O=C=C=C1N=C(S)CO1 → O=C=C=C1NC(=S)CO1: 33.3, -12.4
- C=C(C/C=C\C)[SiH2]C → C/C=C\C=C(\C)[SiH2]C: 76.3, -5.2
- CC(=S)C1(C(=O)Cl)CO1 → C=C(S)C1(C(=O)Cl)CO1: 61.3, 3.6
- CCC/C(O)=N\CC → CCCC(=O)NCC: 32.1, -13.9